Easiest reactions found, calculated (gas phase, no zero-point energy; reactants and products apart; closed-shell steps only; machine-learned potential)

Start: C=C1SC=C1N.OC1CCO1

| product | barrier (kcal/mol) | reaction energy (kcal/mol) | kind |
|---|---|---|---|
| C=C1SC[C@]1(N)O[C@@H]1CCO1 | 38 ± 1 | -22 ± 1 | addition |

Start: C=C/C(=C/[SiH2]C)CSN

| product | barrier (kcal/mol) | reaction energy (kcal/mol) | kind |
|---|---|---|---|
| C[SiH2]/C=C1/CCNSC1 | 60 ± 1 | -8 ± 1 |  |
| C=CC(=C)C[SiH](C)[NH2+][S-] | 60 ± 1 | -9 ± 1 |  |
| C=CC1(C[SiH2]C)CSN1 | 69 ± 1 | 12 ± 1 |  |
| C/C=C(/CSN)C1C[SiH2]1 | 74 ± 1 | 21 ± 1 |  |
| C.C=C/C(C=[SiH2])=C/SN | 79 ± 1 | 46 ± 1 | loss of methane |

Start: FC#CC(F)S.NC(=O)C1C=N1

| product | barrier (kcal/mol) | reaction energy (kcal/mol) | kind |
|---|---|---|---|
| N=C(O/C(F)=C/[C@H](F)S)[C@H]1C=N1 | 19 ± 1 | -35 ± 1 | addition |
| N=C(O/C(=C/F)[C@H](F)S)[C@H]1C=N1 | 32 ± 1 | -29 ± 1 | addition |

Start: C=C=C(O)CN.CC1C=CC=N1

| product | barrier (kcal/mol) | reaction energy (kcal/mol) | kind |
|---|---|---|---|
| C=C(C(=O)CN)[C@H]1C=N[C@@H](C)C1 | 28 ± 1 | -45 ± 1 | addition |

Start: COC([O-])/C=C/CF

| product | barrier (kcal/mol) | reaction energy (kcal/mol) | kind |
|---|---|---|---|
| COC(C=O)[CH-]CF | 16 ± 1 | 13 ± 1 | [1,2] shift of a group |
| COC(O)/[C-]=C/CF | 41 ± 1 | 23 ± 1 | [1,3] hydrogen shift |
| CO[C@H]1[CH-][C@@H](CF)O1 | 54 ± 1 | 41 ± 1 | ring closure (ring of 4) |
| COC(O)/C=C/[CH-]F | 60 ± 1 | 17 ± 1 | [1,5] hydrogen shift |

Start: CSC/C(OC#N)=C(/C)Cl

| product | barrier (kcal/mol) | reaction energy (kcal/mol) | kind |
|---|---|---|---|
| C=C(OC#N)C(C)Cl.C=S | 46 ± 1 | 26 ± 1 |  |
| CSC=C=C(C)Cl.N=C=O | 46 ± 1 | 0 ± 1 | loss of isocyanic acid |
| CSCC(=O)C(C)(Cl)C#N | 60 ± 1 | -25 ± 1 | [1,3] shift of a group |
| C=C(Cl)C1(CSC)OC1=N | 77 ± 1 | 12 ± 1 |  |

Start: CN(O)[SiH](S)C=O

| product | barrier (kcal/mol) | reaction energy (kcal/mol) | kind |
|---|---|---|---|
| CN(O)[Si@H]1S[C@H]1O | 25 ± 1 | 8 ± 1 |  |
| CN(O)[Si@H]1S[C@@H]1O | 26 ± 1 | 10 ± 1 |  |
| CN[Si](O)(S)C=O | 42 ± 2 | -83 ± 1 |  |
| CN1O[C@H](O)[Si@H]1S | 49 ± 1 | 9 ± 1 |  |
| C=N[SiH](S)C=O.O | 59 ± 1 | -20 ± 1 | loss of water |
| CN(O)[Si-]1[SH+]C1O | 61 ± 1 | 44 ± 1 |  |

Start: CN(O)SC=N.O=NCC(=O)Cl

| product | barrier (kcal/mol) | reaction energy (kcal/mol) | kind |
|---|---|---|---|
| CN(OC(O)(Cl)CN=O)SC=N | 41 ± 1 | -8 ± 1 | addition |